Computed activation energies (gas phase, electronic energies; ±1.7 kJ/mol)

**C=C(COC)C(C)(O)OC**
* C=C(COC)C(C)=O.CO, Ea = 188 kJ/mol
* C=C(COC)C(=C)OC.O, Ea = 286 kJ/mol
* C=CCOC.COC(C)=O, Ea = 339 kJ/mol
* C.C=C(COC)C(=O)OC, Ea = 357 kJ/mol